Computed reactions and their energies (gas phase, no zero-point energy; products apart)

Reactant: C[C@H]1N[C@@H](C)C(=S)[C@]1(C)[SiH3]
Product: C[C@H]1N[C@@H](C)[C@H]2S[SiH2][C@]12C
Reaction energy: -3.4 ± 0.7 kcal/mol

Reactant: C[C@H]1N[C@@H](C)C(=S)[C@]1(C)[SiH3]
Product: CC1=[NH+][C@@H](C)[C@@H]([S-])[C@]1(C)[SiH3]
Reaction energy: +20.6 ± 0.8 kcal/mol

Reactant: C[C@H]1N[C@@H](C)C(=S)[C@]1(C)[SiH3]
Product: C=CN[C@H](C)[C@@](C)([SiH3])C=S
Reaction energy: +22.1 ± 0.7 kcal/mol

Reactant: C[C@H]1N[C@@H](C)C(=S)[C@]1(C)[SiH3]
Product: C[C@H]1N2[C@@H](C)[C@@]2(S)[C@]1(C)[SiH3]
Reaction energy: +42.4 ± 0.7 kcal/mol

Reactant: C[C@H]1N[C@@H](C)C(=S)[C@]1(C)[SiH3]
Product: C/C=N/[C@@H](C)C(=S)[C@H](C)[SiH3]
Reaction energy: +10.5 ± 0.7 kcal/mol


Reactant: OCCOO
Product: C=O.C=O.O
Reaction energy: -29.6 ± 0.2 kcal/mol

Reactant: OCCOO
Product: C=CO.OO
Reaction energy: +15.0 ± 0.2 kcal/mol

Reactant: OCCOO
Product: C=COO.O
Reaction energy: +10.9 ± 0.2 kcal/mol


Reactant: CC(=O)NCOO
Product: CC1(O)NCOO1
Reaction energy: +6.8 ± 0.5 kcal/mol

Reactant: CC(=O)NCOO
Product: C/C(O)=N\COO
Reaction energy: +12.7 ± 0.5 kcal/mol

Reactant: CC(=O)NCOO
Product: C=NC(C)=O.OO
Reaction energy: +30.0 ± 0.5 kcal/mol

Reactant: CC(=O)NCOO
Product: C=C(O)NCOO
Reaction energy: +23.2 ± 0.5 kcal/mol

Reactant: CC(=O)NCOO
Product: C.O=C=NCOO
Reaction energy: +16.3 ± 0.5 kcal/mol